[R]C([O-])CC=C ([1,5] hydrogen shift): calculated barriers against R (gas phase, no zero-point energy; lowest routes found)

R = trimethylsilyl: C=CCC([O-])[Si](C)(C)C → [CH-]=CCC(O)[Si](C)(C)C

barrier, eV
C=CCC([O-])C(C)C → [CH-]=CCC(O)C(C)C: 0.86 ± 0.02
C=CCC([O-])[Si](C)(C)C → [CH-]=CCC(O)[Si](C)(C)C: 0.94 ± 0.03
C=CCC[O-] → [CH-]=CCCO: 0.77 ± 0.01
C=CCC([O-])Cc1ccccc1 → [CH-]=CCC(O)Cc1ccccc1: 0.98 ± 0.02
C=CCC([O-])CC=C → [CH-]=CCC(O)CC=C: 0.93 ± 0.02
C=CCC([O-])CF → [CH-]=CCC(O)CF: 1.01 ± 0.02
C=CCC([O-])O → [CH-]=CCC(O)O: 1.09 ± 0.01
C=CCC([O-])C=O → [CH-]=CCC(O)C=O: 1.00 ± 0.01
C=CCC([O-])CC → [CH-]=CCC(O)CC: 0.83 ± 0.01
C=CCC(C)[O-] → [CH-]=CCC(C)O: 0.80 ± 0.01
C=CCC([O-])COC → [CH-]=CCC(O)COC: 1.01 ± 0.01
C=CCC([O-])C1CC1 → [CH-]=CCC(O)C1CC1: 0.93 ± 0.02